[1,3] hydrogen shift: 15 computed examples (electronic energies, gas phase; closed-shell steps only; from a machine-learned potential)

(barrier, reaction energy; kcal/mol)
C/C=N\C(=O)S | C/C=N\C(O)=S | 31.5 ± 0.4 | 3.1 ± 0.4
C#C/C(=C\Cl)C(=S)NC | C#CC(=C\Cl)/C(S)=N\C | 42.9 ± 0.6 | 18.0 ± 0.6
CC(=N)C(O)=C=CO | CC(=N)C(=O)/C=C/O | 45.9 ± 0.6 | -24.5 ± 0.6
C=C(N)NSCC | CCS/N=C(/C)N | 49.2 ± 0.5 | -14.4 ± 0.5
CC(S)C(=S)CO | CC(S)/C(S)=C\O | 56.3 ± 0.5 | 0.2 ± 0.5
N#Cc1ccc(C/[O+]=C\CO)cc1 | N#Cc1ccc(CO[C]C[OH2+])cc1 | 58.7 ± 0.9 | 57.6 ± 0.9
CC(=S)C1(C(=O)Cl)C=N1 | C=C(S)C1(C(=O)Cl)C=N1 | 59.0 ± 0.7 | 5.2 ± 0.6
C/C=C1/NC(=O)SCO1 | CCC1=NC(=O)SCO1 | 59.1 ± 0.6 | -3.1 ± 0.6
C/C(=N/O)C1(Cl)CCC=CS1 | C=C(NO)C1(Cl)CCC=CS1 | 65.9 ± 0.8 | 11.2 ± 0.8
C/C=C(\N[SiH3])C(C)(C)Cl | CC/C(=N/[SiH3])C(C)(C)Cl | 70.7 ± 0.6 | 3.6 ± 0.6
N=C(CO)C1CN1 | N/C(=C/O)C1CN1 | 71.3 ± 0.5 | 3.8 ± 0.5
C[C@]1(S)CC(=O)C[C@@H](O)O1 | C[C@]1(S)C=C(O)C[C@@H](O)O1 | 71.8 ± 0.7 | 8.3 ± 0.7
C=C(C)N(CCC)NC | C=C([CH2-])[NH+](CCC)NC | 72.7 ± 0.7 | 54.1 ± 0.6
CC1=NC(F)(Cl)CN1C | C=C1[N-]C(F)(Cl)C[NH+]1C | 77.0 ± 0.6 | 43.1 ± 0.6
C[C@H](C(=O)O)[C@](C)(N)O | CC(=C(O)O)C(C)(N)O | 79.4 ± 0.6 | 20.2 ± 0.6